Calculated reaction path (electronic energies, gas phase; ±0.6 kcal/mol)

C=NC1=NCCN(CC)C1=N → [CH]/N=C1\NCCN(CC)C1=N ([1,4] hydrogen shift)

Start (Å)
C -2.068 2.841 -1.654
N -0.934 2.307 -1.441
C -0.892 1.292 -0.456
N -1.556 1.417 0.623
C -1.428 0.348 1.604
C -0.109 -0.386 1.515
N 0.103 -0.826 0.148
C 1.069 -1.893 -0.069
C 2.510 -1.463 0.160
C -0.010 0.136 -0.824
N 0.546 0.013 -1.972
H -2.133 3.655 -2.366
H -2.971 2.513 -1.139
H -1.552 0.782 2.595
H -2.255 -0.348 1.442
H 0.702 0.266 1.860
H -0.126 -1.265 2.158
H 0.942 -2.239 -1.091
H 0.800 -2.707 0.605
H 2.775 -0.661 -0.526
H 3.184 -2.301 -0.015
H 2.664 -1.118 1.183
H 0.300 0.821 -2.539

Saddle point (Å), 48.8 kcal/mol above the start
C -2.193 2.833 -1.523
N -1.089 2.157 -1.751
C -0.882 1.239 -0.739
N -1.543 1.394 0.361
C -1.527 0.406 1.419
C -0.190 -0.305 1.408
N 0.105 -0.802 0.074
C 1.091 -1.871 -0.030
C 2.508 -1.421 0.293
C 0.047 0.103 -0.962
N 0.681 -0.043 -2.062
H -2.300 3.649 -2.247
H -2.320 2.151 0.044
H -1.687 0.903 2.374
H -2.338 -0.305 1.255
H 0.590 0.378 1.768
H -0.225 -1.157 2.085
H 1.043 -2.248 -1.048
H 0.774 -2.664 0.647
H 2.816 -0.631 -0.390
H 3.197 -2.256 0.185
H 2.586 -1.053 1.316
H 0.419 0.728 -2.675

Product (Å), 35.5 kcal/mol from the start
C -1.934 2.666 -2.456
N -1.409 2.042 -1.527
C -1.071 1.246 -0.589
N -1.476 1.509 0.729
C -1.516 0.339 1.594
C -0.168 -0.336 1.512
N 0.097 -0.743 0.146
C 1.102 -1.775 -0.057
C 2.525 -1.265 0.117
C -0.156 0.117 -0.897
N 0.345 -0.100 -2.059
H -1.402 3.582 -2.747
H -2.321 2.062 0.751
H -1.704 0.674 2.612
H -2.295 -0.374 1.304
H 0.602 0.344 1.895
H -0.166 -1.233 2.131
H 0.966 -2.164 -1.062
H 0.888 -2.572 0.656
H 2.723 -0.468 -0.597
H 3.238 -2.070 -0.060
H 2.691 -0.885 1.125
H 0.003 0.589 -2.720

Changing bonds at start, saddle and product (Å; atoms numbered as listed): C1–H13 1.09, 1.71, 3.29; N4–H13 2.51, 1.13, 1.01


NC1(C#CF)CC1 → [NH3+]C1(C#CF)[CH-]C1 ([1,3] hydrogen shift)

Start (Å)
N -0.972 0.082 1.324
C -0.142 -0.002 0.150
C 1.289 -0.155 0.337
C 2.468 -0.278 0.524
F 3.728 -0.410 0.719
C -0.611 0.805 -1.031
C -0.770 -0.687 -1.035
H -0.868 -0.757 1.882
H -0.680 0.860 1.899
H 0.145 1.239 -1.668
H -1.497 1.398 -0.863
H -1.761 -1.081 -0.875
H -0.121 -1.266 -1.674

Saddle point (Å), 73.2 kcal/mol above the start
N -0.974 0.313 1.078
C -0.010 0.025 -0.033
C 1.359 -0.157 0.347
C 2.516 -0.269 0.650
F 3.751 -0.403 0.961
C -0.632 0.820 -1.158
C -0.690 -0.697 -1.154
H -1.374 -0.495 1.545
H -0.579 0.958 1.757
H 0.052 1.242 -1.886
H -1.559 0.890 0.291
H -1.630 -1.198 -0.940
H -0.020 -1.281 -1.775

Product (Å), 71.2 kcal/mol from the start
N -0.955 0.310 1.090
C -0.041 0.075 -0.108
C 1.313 -0.149 0.317
C 2.455 -0.279 0.665
F 3.681 -0.429 1.010
C -0.562 0.853 -1.252
C -0.697 -0.661 -1.232
H -1.187 -0.524 1.627
H -0.549 1.014 1.703
H 0.219 1.222 -1.909
H -1.766 0.734 0.615
H -1.676 -1.101 -1.060
H -0.027 -1.316 -1.783

Bond lengths, start to saddle to product (Å; atoms in order): C6–H11 1.08, 1.72, 2.22; N1–H11 2.61, 1.14, 1.03